Calculated start, saddle point and product (gas phase, no zero-point energy; machine-learned potential, ±3 kJ/mol)

C=C(CC)C(C)/C=C/C → C=C1[C@H](C)C(CC)[C@H]1C

Start (Å)
C 0.481 2.018 1.175
C -0.151 0.991 0.601
C -1.172 0.149 1.321
C -1.518 0.604 2.730
C 0.137 0.636 -0.845
C -1.034 1.036 -1.751
C 0.456 -0.822 -1.025
C 1.672 -1.302 -1.280
C 1.989 -2.752 -1.467
H 1.217 2.589 0.625
H 0.288 2.316 2.194
H -2.084 0.111 0.719
H -0.802 -0.879 1.352
H -0.640 0.593 3.374
H -1.924 1.614 2.729
H -2.262 -0.059 3.170
H 1.015 1.211 -1.148
H -0.787 0.840 -2.794
H -1.929 0.463 -1.509
H -1.266 2.093 -1.637
H -0.377 -1.516 -0.953
H 2.502 -0.606 -1.354
H 1.086 -3.358 -1.411
H 2.461 -2.932 -2.433
H 2.685 -3.101 -0.703

Saddle point (Å), 261 kJ/mol above the start
C 0.214 2.300 0.852
C -0.119 1.076 0.378
C -0.652 0.043 1.203
C -0.751 0.204 2.688
C 0.109 0.820 -1.134
C -1.008 1.451 -1.962
C 0.276 -0.627 -1.423
C 1.035 -1.385 -0.477
C 1.169 -2.880 -0.680
H 0.694 3.027 0.209
H -0.025 2.610 1.860
H -1.331 -0.663 0.735
H 0.451 -1.126 0.538
H 0.198 0.538 3.108
H -1.505 0.949 2.962
H -1.027 -0.734 3.166
H 1.051 1.342 -1.353
H -0.849 1.265 -3.025
H -1.972 1.027 -1.681
H -1.053 2.527 -1.802
H -0.447 -1.127 -2.059
H 1.984 -0.903 -0.220
H 0.218 -3.314 -0.991
H 1.907 -3.105 -1.449
H 1.481 -3.376 0.237

Product (Å), +16 kJ/mol from the start
C -0.254 2.407 1.210
C -0.375 1.392 0.360
C -0.932 -0.009 0.494
C -0.894 -0.667 1.858
C 0.202 1.093 -1.008
C -0.666 1.562 -2.165
C 0.038 -0.419 -0.668
C 1.340 -1.083 -0.256
C 1.192 -2.568 0.050
H 0.288 3.303 0.942
H -0.687 2.360 2.201
H -1.955 -0.031 0.110
H 1.765 -0.558 0.605
H 0.121 -0.710 2.252
H -1.497 -0.093 2.561
H -1.298 -1.679 1.826
H 1.236 1.415 -1.153
H -0.311 1.140 -3.106
H -1.701 1.250 -2.023
H -0.654 2.648 -2.248
H -0.433 -1.005 -1.461
H 2.057 -0.956 -1.072
H 0.523 -2.739 0.891
H 0.782 -3.096 -0.812
H 2.154 -3.019 0.292

Changing bonds at start, saddle and product (Å; atoms numbered as listed): C3-H13 1.09, 1.74, 2.75; C3-C7 3.02, 2.87, 1.57; C8-H13 3.64, 1.20, 1.09


CCSC(Cl)(C=S)CC → CC/C(Cl)=C\S.CC=S

Start (Å)
C -2.806 1.563 -0.617
C -1.562 0.688 -0.589
S -0.909 0.707 1.099
C 0.744 -0.055 0.879
Cl 1.323 -0.283 2.563
C 1.555 1.048 0.266
S 1.946 1.172 -1.299
C 0.709 -1.380 0.138
C 2.041 -2.119 0.119
H -2.554 2.598 -0.392
H -3.262 1.526 -1.605
H -3.544 1.226 0.110
H -1.798 -0.335 -0.870
H -0.800 1.072 -1.268
H 1.812 1.834 0.972
H -0.066 -1.992 0.598
H 0.403 -1.160 -0.886
H 2.827 -1.502 -0.309
H 2.340 -2.416 1.121
H 1.949 -3.017 -0.491

Saddle point (Å), 146 kJ/mol above the start
C -2.510 2.084 -0.766
C -1.968 0.690 -0.532
S -1.521 0.204 1.009
C 0.909 -0.308 0.921
Cl 1.192 -0.324 2.637
C 1.100 0.892 0.276
S 0.811 1.053 -1.388
C 0.908 -1.669 0.292
C 2.329 -2.228 0.220
H -1.926 2.811 -0.204
H -2.479 2.344 -1.823
H -3.545 2.143 -0.429
H -2.330 -0.084 -1.205
H -0.701 0.809 -1.114
H 1.278 1.774 0.876
H 0.266 -2.321 0.880
H 0.484 -1.584 -0.707
H 2.959 -1.593 -0.400
H 2.773 -2.293 1.211
H 2.315 -3.227 -0.213

Product (Å), +71 kJ/mol from the start
C -3.104 1.482 -0.721
C -2.522 0.233 -0.151
S -2.031 0.035 1.374
C 1.335 -0.097 0.906
Cl 1.786 -0.147 2.584
C 1.233 1.095 0.319
S 0.800 1.266 -1.377
C 1.124 -1.429 0.267
C 2.430 -2.193 0.067
H -3.142 2.271 0.025
H -2.507 1.806 -1.574
H -4.111 1.282 -1.093
H -2.434 -0.600 -0.847
H 0.731 2.599 -1.360
H 1.422 2.004 0.870
H 0.437 -2.004 0.889
H 0.628 -1.272 -0.694
H 3.107 -1.639 -0.582
H 2.929 -2.352 1.022
H 2.240 -3.166 -0.384

Changing bonds at start, saddle and product (Å; atoms numbered as listed): C2-H14 1.09, 1.40, 4.20; S3-C4 1.83, 2.49, 3.40; S7-H14 2.75, 1.56, 1.34